Computed reactant, transition state and product (gas phase, electronic energies; ±0.6 kcal/mol)

CC[C@H]1C[C@]1([SiH3])Cl → CCC1=C([SiH3])C1.Cl (loss of hydrogen chloride)

Reactant (Å):
C -2.28 -0.97 0.49
C -0.85 -0.93 -0.05
C -0.45 0.47 -0.44
C 0.15 1.40 0.58
C 0.99 0.88 -0.56
Si 2.45 -0.25 -0.31
Cl 1.33 2.06 -1.85
H -2.37 -0.32 1.36
H -2.56 -1.98 0.78
H -2.99 -0.62 -0.26
H -0.16 -1.31 0.70
H -0.77 -1.58 -0.92
H -1.10 0.95 -1.16
H 0.35 1.00 1.56
H -0.12 2.45 0.55
H 2.62 -1.11 -1.50
H 3.65 0.57 -0.11
H 2.23 -1.09 0.88

Transition state (Å), 68.0 kcal/mol above it:
C -2.64 -0.64 0.20
C -1.19 -1.10 0.10
C -0.24 0.06 0.10
C 0.25 1.13 1.03
C 1.10 0.33 0.09
Si 2.83 -0.02 -0.52
Cl 0.86 1.62 -2.23
H -2.79 -0.07 1.11
H -3.31 -1.50 0.22
H -2.91 -0.01 -0.64
H -0.94 -1.74 0.95
H -1.03 -1.68 -0.80
H -0.10 0.65 -0.99
H 0.40 0.90 2.07
H 0.06 2.17 0.79
H 2.80 -0.86 -1.72
H 3.60 1.22 -0.64
H 3.37 -0.81 0.61

Product (Å), at 29.8 kcal/mol:
C -2.50 -0.32 -0.15
C -1.24 -1.13 0.13
C -0.10 -0.28 0.51
C 0.32 0.80 1.44
C 1.15 0.08 0.37
Si 2.84 -0.13 -0.32
Cl -0.07 1.62 -2.58
H -2.77 0.28 0.72
H -3.34 -0.98 -0.38
H -2.36 0.35 -1.00
H -1.43 -1.82 0.95
H -0.97 -1.73 -0.74
H 0.22 1.03 -1.47
H 0.51 0.56 2.49
H 0.02 1.83 1.26
H 2.81 -1.12 -1.42
H 3.32 1.17 -0.83
H 3.73 -0.59 0.75

Changing bonds at start, saddle and product (Å; atoms numbered as listed): C3–H13 1.08, 1.24, 2.40; C5–Cl7 1.78, 2.66, 3.55; Cl7–H13 2.76, 1.84, 1.29


CPC(N)N(S)O/C=C/O → CPC(N)N=S.O/C=C/O

Reactant (Å):
C -0.71 -2.51 -2.01
P -1.36 -0.83 -1.63
C -0.84 -0.56 0.15
N -0.70 -1.76 0.92
N 0.32 0.37 0.14
S 1.75 -0.22 -0.56
O 0.53 0.71 1.52
C 0.80 2.05 1.67
C 0.80 2.98 0.72
O 1.07 4.28 1.06
H -1.18 -2.83 -2.94
H 0.37 -2.45 -2.18
H -0.93 -3.24 -1.24
H -2.66 -1.24 -1.27
H -1.63 0.04 0.59
H -0.42 -1.54 1.87
H -0.01 -2.39 0.53
H 1.96 -1.32 0.21
H 1.03 2.28 2.70
H 0.58 2.76 -0.32
H 1.19 4.79 0.26

Transition state (Å), 37.4 kcal/mol above it:
C -1.07 -2.33 -2.19
P -1.65 -0.68 -1.62
C -0.90 -0.59 0.11
N -0.75 -1.84 0.77
N 0.30 0.26 -0.10
S 1.73 -0.61 -0.66
O 0.92 0.49 1.42
C 1.00 1.83 1.77
C 1.29 2.76 0.86
O 1.37 4.06 1.21
H -1.63 -2.58 -3.09
H -0.02 -2.28 -2.44
H -1.24 -3.11 -1.44
H -2.90 -1.10 -1.12
H -1.58 0.05 0.67
H -0.48 -1.69 1.74
H -0.01 -2.37 0.34
H 1.85 -0.02 0.89
H 0.80 2.03 2.81
H 1.43 2.49 -0.18
H 1.51 4.59 0.43

Product (Å), at -13.5 kcal/mol:
C -0.80 -1.64 -2.37
P -0.99 -0.23 -1.21
C -0.08 -0.92 0.29
N -0.49 -2.23 0.68
N 1.34 -0.67 -0.02
S 2.29 -1.88 -0.33
O 1.94 1.41 1.91
C 0.84 2.23 1.87
C 0.21 2.59 0.76
O -0.87 3.45 0.83
H -1.42 -1.43 -3.24
H 0.23 -1.70 -2.71
H -1.10 -2.59 -1.95
H -2.25 -0.58 -0.69
H -0.31 -0.21 1.09
H -0.11 -2.48 1.58
H -0.16 -2.93 0.02
H 2.02 0.95 1.06
H 0.54 2.57 2.84
H 0.52 2.27 -0.23
H -1.36 3.38 0.01

Bond lengths, start to saddle to product (Å; atoms in order): N5–O7 1.44, 1.67, 2.90; S6–H18 1.35, 1.66, 3.17; O7–H18 2.80, 1.19, 0.97